Lowest calculated barriers found (gas phase, no zero-point energy; products apart; closed-shell steps only; machine-learned potential, ±0.4 kcal/mol)

Reactions of CC(=O)OC1=C(C)OCO1

| product | barrier (kcal/mol) | reaction energy (kcal/mol) | kind |
|---|---|---|---|
| C=C=O.CC1=C(O)OCO1 | 66.7 | 34.4 | loss of ketene |
| C=C(O)OC1=C(C)OCO1 | 76.3 | 26.6 | [1,3] hydrogen shift |
| C=C=C(OCO)OC(C)=O | 85.2 | 21.6 |  |